Computed reactions, easiest found (gas phase, no zero-point energy; relative to separate molecules; products apart, ions in contact; closed-shell steps only)

Reactant: C=CONC#CSC=O
Product: N=C=C(CC=O)SC=O
Barrier: 11 ± 1 kcal/mol
Reaction energy: -67 ± 1 kcal/mol

Reactant: C=CONC#CSC=O
Product: C=C[O-].N=C=C=[S+]C=O
Barrier: 18 ± 2 kcal/mol
Reaction energy: 8 ± 2 kcal/mol

* * *

Reactant: C=N/C(C)=C(/C)COC
Product: C=C(C)/C(C)=N\COC
Barrier: 44 ± 1 kcal/mol
Reaction energy: -4 ± 1 kcal/mol

Reactant: C=N/C(C)=C(/C)COC
Product: C=NC(C)C(=C)C.C=O
Barrier: 51 ± 1 kcal/mol
Reaction energy: 11 ± 1 kcal/mol

Reactant: C=N/C(C)=C(/C)COC
Product: C=C(COC)/C(C)=N\C
Barrier: 64 ± 2 kcal/mol
Reaction energy: 1 ± 1 kcal/mol

Reactant: C=N/C(C)=C(/C)COC
Product: CO[C@@H]1CN=C(C)[C@@H]1C
Barrier: 74 ± 1 kcal/mol
Reaction energy: -24 ± 1 kcal/mol

* * *

Reactant: O=COC1CC1
Product: C=CCOC=O
Barrier: 56 ± 1 kcal/mol
Reaction energy: -7 ± 1 kcal/mol

Reactant: O=COC1CC1
Product: CCC=O.[C-]#[O+]
Barrier: 61 ± 1 kcal/mol
Reaction energy: -9 ± 1 kcal/mol

Reactant: O=COC1CC1
Product: C1=CC1.O=CO
Barrier: 65 ± 1 kcal/mol
Reaction energy: 40 ± 1 kcal/mol

Reactant: O=COC1CC1
Product: O=CCCC=O
Barrier: 66 ± 1 kcal/mol
Reaction energy: -9 ± 1 kcal/mol

Reactant: O=COC1CC1
Product: C/C=C/OC=O
Barrier: 70 ± 2 kcal/mol
Reaction energy: -9 ± 1 kcal/mol

Reactant: O=COC1CC1
Product: C=C(C)OC=O
Barrier: 70 ± 1 kcal/mol
Reaction energy: -10 ± 1 kcal/mol

Reactant: O=COC1CC1
Product: OC1CC1.[C-]#[O+]
Barrier: 71 ± 1 kcal/mol
Reaction energy: 11 ± 1 kcal/mol

Reactant: O=COC1CC1
Product: C1=[O+][CH-]CCO1
Barrier: 83 ± 1 kcal/mol
Reaction energy: 53 ± 1 kcal/mol

* * *

Reactant: C/C=C/C(=O)O.C=C=NC(O)S
Product: C/C=C/C(=O)O.C=C=N.O=CS
Barrier: 9 ± 1 kcal/mol
Reaction energy: 5 ± 1 kcal/mol

Reactant: C/C=C/C(=O)O.C=C=NC(O)S
Product: C=C(/N=C(/O)S)C(O)(O)/C=C/C
Barrier: 50 ± 1 kcal/mol
Reaction energy: -17 ± 1 kcal/mol

Reactant: C/C=C/C(=O)O.C=C=NC(O)S
Product: C=C=N[C@@H](S)O[C@H](CC)C(=O)O
Barrier: 60 ± 1 kcal/mol
Reaction energy: -11 ± 1 kcal/mol